Lowest calculated barriers found (gas phase, no zero-point energy; reactants and products apart; closed-shell steps only; from a machine-learned potential)

CCC1(C)CNCCO1

| product | barrier (kcal/mol) | reaction energy (kcal/mol) |
|---|---|---|
| C/C=C(\C)CNCCO | 70.5 ± 0.6 | 11.7 ± 0.6 |
| CCC1(C)C[NH2+]C[CH-]O1 | 76.2 ± 0.6 | 71.8 ± 0.6 |
| CCC(C)CNCC=O | 88.2 ± 2.1 | 5.0 ± 0.6 |
| C=C(CC)CNCCO | 88.6 ± 2.1 | 14.8 ± 0.6 |
| CC[C@@]1(C)CN[C@H](C)O1 | 117.3 ± 0.7 | -7.6 ± 0.6 |

* * *

CCC(C)(C)[SiH2]C

| product | barrier (kcal/mol) | reaction energy (kcal/mol) |
|---|---|---|
| C[SiH]1CCC1(C)C.[H][H] | 84.2 ± 0.5 | 28.7 ± 0.5 |
| C.C=C(CC)[SiH2]C | 89.4 ± 2.1 | 18.5 ± 0.5 |
| C=[SiH2].CCC(C)C | 94.8 ± 0.5 | 49.4 ± 0.5 |
| CC[SiH](C)C(C)C | 100.9 ± 2.1 | -7.5 ± 0.5 |

* * *

C[C@@H](N)C#C[C@@H](C)O

| product | barrier (kcal/mol) | reaction energy (kcal/mol) |
|---|---|---|
| C#CC(C)O.CC=N | 72.3 ± 0.6 | 21.1 ± 0.6 |
| C#CC(C)N.CC=O | 81.5 ± 0.6 | 15.1 ± 0.6 |
| C.CC(N)C#CC=O | 93.1 ± 0.6 | 12.7 ± 0.6 |

* * *

C=C1[C@@H]2CC[C@H]1C(=S)NC2

| product | barrier (kcal/mol) | reaction energy (kcal/mol) |
|---|---|---|
| C=C1[C@@H]2CC[C@H]1C(S)=NC2 | 37.1 ± 0.7 | 11.2 ± 0.7 |
| CC1=CCCC1CN=C=S | 69.1 ± 0.8 | 4.6 ± 0.7 |
| C=NC(=S)C1CCCC1=C | 116.3 ± 0.7 | 26.6 ± 0.7 |

* * *

CC(=O)CC[SiH2][SiH3]

| product | barrier (kcal/mol) | reaction energy (kcal/mol) |
|---|---|---|
| CC1CC[SiH2][SiH2]O1 | 39.5 ± 0.5 | -30.1 ± 0.5 |
| C[C@@H]1CC[Si@H]([SiH3])O1 | 45.1 ± 0.5 | -30.3 ± 0.5 |
| CC1([SiH3])CC[SiH2]O1 | 49.4 ± 0.5 | -25.5 ± 0.5 |
| C=C(O)CC[SiH2][SiH3] | 69.8 ± 0.5 | 11.9 ± 0.5 |
| C=C(C)O.C=[SiH][SiH3] | 70.2 ± 0.5 | 49.7 ± 0.5 |

* * *

CC(O)=C1CCOCC1

| product | barrier (kcal/mol) | reaction energy (kcal/mol) |
|---|---|---|
| CC(=O)C1CCOCC1 | 60.6 ± 0.4 | -10.8 ± 0.4 |
| C=C=C1CCOCC1.O | 81.0 ± 0.4 | 28.4 ± 0.4 |
| C.O=C=C1CCOCC1 | 90.4 ± 0.4 | 16.3 ± 0.4 |

* * *

O=C=C1OCP1.S/C(=C/Cl)[C-]1C2O[S+]12

| product | barrier (kcal/mol) | reaction energy (kcal/mol) |
|---|---|---|
| [O-]/C(=C1/OCP1)C1O[S+]=C1/C(S)=C\Cl | 12.9 ± 1.0 | -3.9 ± 2.2 |
| [O-]/C(=C1/OCP1)[C@@H](Cl)/C(S)=C1\[C@H]2O[S+]12 | 14.5 ± 1.0 | -7.0 ± 2.2 |
| O=C(C1=PCO1)C1(/C(S)=C\Cl)COS1 | 19.9 ± 1.0 | -37.2 ± 1.0 |
| O=C(S/C(=C/Cl)[C-]1C2O[S+]12)C1OCP1 | 20.7 ± 1.0 | -42.5 ± 1.0 |
| O=C[C@@]1([C@H](Cl)/C([S-])=C2\C3O[S+]23)OCP1 | 21.5 ± 2.2 | -37.9 ± 1.0 |

* * *

CC/N=C(/C)CCO

| product | barrier (kcal/mol) | reaction energy (kcal/mol) |
|---|---|---|
| C=C(C)NCC.C=O | 43.6 ± 0.6 | 20.5 ± 0.6 |
| CCNC1(C)CCO1 | 62.8 ± 0.6 | 7.4 ± 0.6 |
| C=C/C(C)=N\CC.O | 67.5 ± 0.6 | 10.3 ± 0.6 |

* * *

C#CC[SiH2]N

| product | barrier (kcal/mol) | reaction energy (kcal/mol) |
|---|---|---|
| C=C=C[SiH2]N | 41.6 ± 0.3 | -2.5 ± 0.3 |
| C#C/C=[SiH]/N.[H][H] | 77.8 ± 0.4 | 51.1 ± 0.3 |
| C#CC[SiH]=N.[H][H] | 82.9 ± 0.3 | 56.4 ± 0.4 |

* * *

C[SiH2]C#N

| product | barrier (kcal/mol) | reaction energy (kcal/mol) |
|---|---|---|
| [C-]#[N+][SiH2]C | 28.1 ± 0.3 | 4.0 ± 0.3 |
| C[SiH]=C=N | 89.1 ± 0.3 | 50.3 ± 0.3 |
| C[SiH]1C=N1 | 89.8 ± 2.0 | 32.3 ± 0.3 |
| C=[SiH]C#N.[H][H] | 97.6 ± 0.3 | 60.5 ± 0.3 |
| [C-]#[N+]C[SiH3] | 110.6 ± 0.3 | 40.5 ± 0.3 |

* * *

CC(C)[C@@H](C)[C@@](C)(N)Cl

| product | barrier (kcal/mol) | reaction energy (kcal/mol) |
|---|---|---|
| CC(=N)C(C)C(C)C.Cl | 16.9 ± 0.7 | 13.6 ± 0.6 |
| C.CC(C)C(C)C(=N)Cl | 88.8 ± 2.1 | 12.6 ± 0.6 |
| CC(=N)Cl.CCC(C)C | 106.8 ± 0.6 | 15.5 ± 0.6 |

* * *

C[C@H](B(O)OCS)[C@@H](C)N

| product | barrier (kcal/mol) | reaction energy (kcal/mol) |
|---|---|---|
| C=S.C[C@H](B(O)O)[C@@H](C)N | 44.2 ± 0.7 | 18.5 ± 0.7 |
| C=CC(C)N.OBOCS | 71.9 ± 0.7 | 40.1 ± 0.7 |
| C/C=C(/C)B(O)OCS.N | 78.0 ± 0.7 | 19.0 ± 0.7 |
| C.CC(C=N)B(O)OCS | 91.8 ± 2.1 | 15.2 ± 0.7 |
| C[C@H](B(O)OC=S)[C@@H](C)N.[H][H] | 95.0 ± 0.7 | 34.5 ± 0.7 |
| CC=N.CCB(O)OCS | 103.1 ± 0.7 | 26.6 ± 0.7 |